Isomers by computed energy, kcal/mol (gas phase, no zero-point energy; best shapes found; machine-learned potential, ±0.6 kcal/mol)

C=C1C=C[C]N1C  0.0
C#CN1[C@H]2C[C@]21C  45.7
C#CN(C)C1=CC1  46.4
C=[C-][N+](C)=C1C=C1  79.4

CC1=CC(O)(Br)CO1  0.0
CC1OCC(O)=C1Br  6.1
CC(O)=C=C(Br)CO  28.2
CC#CC(O)(Br)CO  28.3

C=C(C)[C@@H](N=C=N)[C@@H](C)O  0.0
C[C@H]1OC(C)(C)[C@H]1NC#N  0.2
CCOC(C)(C)/C=N/C#N  1.4
C[C@H]1OC(C)(C)[C@H]1N=C=N  3.8
C=COC(C)(C)/C=N\C=N  17.1

C=C/C=C\C#CC(=O)Cl  0.0
O=C=C(Cl)/C=C1\C=CC1  12.7
O=C(Cl)C#CC1C=CC1  15.1
O=C(Cl)/C=C1/[C@@H]2C=C[C@H]12  24.2
OC(Cl)=C=C=C1C=CC1  36.6
ClC1=C=C2[C@@H]3[C@H]2C[C@@H]3O1  71.1